Lowest calculated barriers found (electronic energies, gas phase; relative to separate molecules; products apart, ions in contact; closed-shell steps only)

{
 "reactant": "C=C(O)N=C=C(C)F",
 "reactions_kcal_mol": [
  {
   "product": "C=C=O.CC(F)C#N",
   "barrier": 29,
   "reaction_energy": -15,
   "error": 1,
   "type": "loss of ketene"
  },
  {
   "product": "CC1(F)[C]N=C(O)C1",
   "barrier": 37,
   "reaction_energy": 15,
   "error": 2,
   "type": "ring closure (ring of 5)"
  },
  {
   "product": "C=C=O.CC(F)=C=N",
   "barrier": 47,
   "reaction_energy": 15,
   "error": 1,
   "type": "loss of ketene"
  },
  {
   "product": "C/C(O)=N\\C1=C(F)C1",
   "barrier": 53,
   "reaction_energy": 13,
   "error": 1
  },
  {
   "product": "C#CO.CC(F)C#N",
   "barrier": 54,
   "reaction_energy": 18,
   "error": 1
  },
  {
   "product": "CC(=O)N=C=C(C)F",
   "barrier": 57,
   "reaction_energy": -15,
   "error": 1,
   "type": "[1,3] hydrogen shift"
  },
  {
   "product": "C=C=C=NC(=C)O.F",
   "barrier": 75,
   "reaction_energy": 19,
   "error": 1,
   "type": "loss of hydrogen fluoride"
  }
 ]
}

* * *

{
 "reactant": "CCO/C=C(\\C)C(CCl)ON",
 "reactions_kcal_mol": [
  {
   "product": "CCOC/C(C)=C/CCl.N=O",
   "barrier": 49,
   "reaction_energy": 29,
   "error": 1
  },
  {
   "product": "C/C(=C\\O)C(CCl)ON.C=C",
   "barrier": 71,
   "reaction_energy": 19,
   "error": 1,
   "type": "loss of ethylene"
  },
  {
   "product": "CCO[C@@H]1[C@H](C)[C@@H]1CCl.N=O",
   "barrier": 81,
   "reaction_energy": 37,
   "error": 2
  }
 ]
}

* * *

{
 "reactant": "C/[O+]=C(/O)Cc1ccc(C)cc1",
 "reactions_kcal_mol": [
  {
   "product": "C[OH+]C(=O)Cc1ccc(C)cc1",
   "barrier": 47,
   "reaction_energy": 15,
   "error": 1,
   "type": "[1,3] hydrogen shift"
  },
  {
   "product": "CO.Cc1ccc(CC#[O+])cc1",
   "barrier": 50,
   "reaction_energy": 19,
   "error": 1,
   "type": "loss of methanol"
  }
 ]
}

* * *

{
 "reactant": "C1=C2SC2CC1.CC(N)(N)Cl",
 "reactions_kcal_mol": [
  {
   "product": "C[C@@](N)(Cl)[NH2+][C@@H]1CC[C@H]2S[C-]12",
   "barrier": 30,
   "reaction_energy": 15,
   "error": 1,
   "type": "addition"
  }
 ]
}